Isomers by computed energy, kcal/mol (electronic energies, gas phase; best shapes found; ±0.7 kcal/mol)

C/C(=N/O)C(N)CF  0.0
C=C(NO)C(N)CF  14.4
C[C@@H](N=O)[C@H](N)CF  17.3
C[C@@]1(NO)N[C@@H]1CF  23.3

---

C=C1COC(S)(Cl)N1N=O  0.0
O=NC/C(CO)=N/C(=S)Cl  2.1
O=NC/C(CO)=N\C(=S)Cl  2.2
C=C(CO)N(N=O)C(=S)Cl  5.4
O=N/N=C(\CO)CC(=S)Cl  8.6